Computed barriers and reaction energies (gas phase, no zero-point energy; reactants and products apart; closed-shell steps only; from a machine-learned potential, ±0.6 kcal/mol)

reactant: CC(C)=C1C(=C=[CH:2]F)C1=[CH2:1]
product: CC(C)=C1C(C#[C:2]F)=C1[CH3:1]
bonds: broken C2–H3; formed C1–H3
barrier: 60 kcal/mol
reaction energy: 15 kcal/mol

reactant: CS[C:1]1=[N:2]C1.N/[C:4](CCl)=N\[CH3:3]
product: CS[C@:1]1([C@:4](N)(CCl)N=[CH2:3])C[NH:2]1
bonds: broken C3–H5; formed C1–C4, N2–H5
barrier: 38 kcal/mol
reaction energy: -14 kcal/mol

reactant: CS[C:1]1=[N:2]C1.N/[C:4](CCl)=N\[CH3:3]
product: CS[C@@:1]1([C@:4](N)(CCl)N=[CH2:3])C[NH:2]1
bonds: broken C3–H5; formed C1–C4, N2–H5
barrier: 41 kcal/mol
reaction energy: -12 kcal/mol

reactant: C#[C:1][CH:2](N)N(CC)[NH2:3]
product: C#[CH:1].CC/[N+](=[CH:2]/N)[NH-:3]
bonds: broken C1–C2, N3–H4; formed C1–H4
barrier: 43 kcal/mol
reaction energy: 29 kcal/mol

reactant: CC[N:3]([CH:2](N)C#[CH:1])[NH2:4]
product: CC[N:3]=[NH:4].N[CH:2]=C=[CH2:1]
bonds: broken C2–N3, N4–H5; formed C1–H5
barrier: 48 kcal/mol
reaction energy: 12 kcal/mol

reactant: NC(N(N)C[CH3:3])[C:2]#[CH:1]
product: NC1N(N)C[CH2:3][C:2]1=[CH2:1]
bonds: broken C3–H4; formed C1–H4, C2–C3
barrier: 78 kcal/mol
reaction energy: -34 kcal/mol

reactant: CC[C:1](C)(C)[C:2](C)(C(C)=N)[NH2:3]
product: CC(=N)[C:2](C)=[NH:3].CC[CH:1](C)C
bonds: broken C1–C2, N3–H4; formed C1–H4
barrier: 96 kcal/mol
reaction energy: 10 kcal/mol

reactant: NC1([NH2:3])COC1.O=C(CO)[CH:1]=[S:2]
product: NC1([NH:3][S:2][CH2:1]C(=O)CO)COC1
bonds: broken N3–H4; formed C1–H4, S2–N3
barrier: 36 kcal/mol
reaction energy: -16 kcal/mol

reactant: C/[C:1](F)=C/[CH2:2][SiH3:3]
product: C[C:1](F)(C=[CH2:2])[SiH3:3]
bonds: broken C2–Si3; formed C1–Si3
barrier: 54 kcal/mol
reaction energy: 8 kcal/mol

reactant: C/[C:1](=C/C[SiH3:3])[F:2]
product: C/[CH:1]=C/C[SiH2:3][F:2]
bonds: broken C1–F2, Si3–H4; formed C1–H4, F2–Si3
barrier: 70 kcal/mol
reaction energy: -48 kcal/mol

reactant: C/[C:1](F)=[CH:2]/[CH2:3][SiH3:4]
product: C[CH:1](F)[C:2](=[CH2:3])[SiH3:4]
bonds: broken C2–H5, C3–Si4; formed C1–H5, C2–Si4
barrier: 71 kcal/mol
reaction energy: 3 kcal/mol

reactant: [SiH3]C/C=[C:2](/[CH3:1])[F:3]
product: [FH:3].[SiH3]CC=[C:2]=[CH2:1]
bonds: broken C1–H4, C2–F3; formed F3–H4
barrier: 72 kcal/mol
reaction energy: 29 kcal/mol

reactant: C/[C:1](=C/[CH2:3][SiH3])[F:2]
product: C[C:1]1=C[CH:3]1[SiH3].[FH:2]
bonds: broken C1–F2, C3–H4; formed C1–C3, F2–H4
barrier: 95 kcal/mol
reaction energy: 48 kcal/mol